Computed reactions and their energies (gas phase, electronic energies; reactants and products apart; closed-shell steps only)

C1=C2OC2CN1.C=CCOCCl
  C=C(COCCl)[C@@H]1NC[C@H]2O[C@H]21   energy change -330 ± 4 kJ/mol

CC(=N)C(C)NC=O
  CC(=N)C(C)/N=C/O   energy change 59 ± 2 kJ/mol
  C=C(N)C(C)NC=O   energy change 27 ± 2 kJ/mol
  C=C1NOCNC1C   energy change 259 ± 2 kJ/mol

CN=C(F)F
  C=[NH+][C-](F)F   energy change 201 ± 1 kJ/mol
  C=N[C]F.F   energy change 232 ± 2 kJ/mol
  C=NC(F)F   energy change 12 ± 1 kJ/mol
  CF.N#CF   energy change 139 ± 1 kJ/mol
  C/C(F)=N/F   energy change 157 ± 1 kJ/mol